Calculated reactions (gas phase, no zero-point energy; relative to separate molecules; from a machine-learned potential, ±0.7 kcal/mol)

CC(O)[N:1]([NH2:2])[CH2:3][SiH3:4]>>CC(O)[N:1]=[CH2:3].[NH2:2][SiH3:4]
broken N1-N2, C3-Si4; formed N2-Si4
activation energy 43.4 kcal/mol

C[CH:1]([OH:2])[N:3](N)C[SiH3]>>C[CH:1]=[O:2].N[NH:3]C[SiH3]
broken C1-N3, O2-H4; formed N3-H4
activation energy 76.1 kcal/mol

NN(C[SiH3])[CH:2]([CH3:1])[OH:3]>>NN(C[SiH3])[CH:2]=[O:3].[CH4:1]
broken C1-C2, O3-H4; formed C1-H4
activation energy 76.8 kcal/mol

---

CO/C(C=[NH:1])=C(\CCl)[NH:2]N>>COC(=C/[NH2:1])/C(CCl)=[N:2]/N
broken N2-H3; formed N1-H3
activation energy 7.8 kcal/mol

CO/C(C=N)=[C:1](\[CH2:2]Cl)[NH:3]N>>COC(C=N)=[C:1]=[N:3]N.Cl[CH3:2]
broken C1-C2, N3-H4; formed C2-H4
activation energy 112.3 kcal/mol

---

CC(=O)C1[CH:2]=[CH:3]1.Cl[C@@H]1C[C@H]1[OH:1]>>CC(=O)[C@H]1[CH2:2][C@@H:3]1[O:1][C@@H]1C[C@H]1Cl
broken O1-H4; formed O1-C3, H4-C2
activation energy 43.4 kcal/mol

---

C=C[C@H](C)O[C@@:1]1(F)[S:2][C@H:3]1C>>C=C[C@H](C)O[C@H:1](F)[C:3](C)=[S:2]
broken C1-S2, C3-H4; formed C1-H4
activation energy 48.6 kcal/mol

C=C[C@H](C)O[C@@:1]1(F)[S:2][C@H:3]1C>>C=CC(C)O/[C:1](F)=[C:3](\C)[SH:2]
broken C1-S2, C3-H4; formed S2-H4
activation energy 49.9 kcal/mol

C=C[C@H](C)O[C@@]1(F)[S:1][C@H:2]1[CH3:3]>>C=C[C@H](C)O[C@@](F)([SH:1])[CH:2]=[CH2:3]
broken S1-C2, C3-H4; formed S1-H4
activation energy 59.4 kcal/mol

---

C=CC(=[CH2:1])[CH2:2][O:3]/C(Cl)=[N:4]\N>>C=CC([CH2:1][N:4](N)C(Cl)=[O:3])=[CH2:2]
broken C2-O3; formed C1-N4
activation energy 30.1 kcal/mol

C=CC(=[CH2:1])[CH2:2][O:3]/C(Cl)=N\[NH2:4]>>C=CC([CH2:1][NH2+:4]/N=C(/Cl)[O-:3])=[CH2:2]
broken C2-O3; formed C1-N4
activation energy 40.2 kcal/mol

---

CC1=C(N)[CH2:1][O:2][CH:3](C)[O:4]1>>CC(C(N)=[CH2:1])=[O:4].C[CH:3]=[O:2]
broken C1-O2, C3-O4
activation energy 36.9 kcal/mol

CC1=C(N)C[O:1][CH:2]([CH3:3])O1>>C/C(O[CH:2]=[CH2:3])=C(\N)C[OH:1]
broken O1-C2, C3-H4; formed O1-H4
activation energy 78.5 kcal/mol

CC1OCC(N)=[C:2]([CH3:1])[O:3]1>>CC(OCC(N)=[C:2]=[CH2:1])[OH:3]
broken C1-H4, C2-O3; formed O3-H4
activation energy 85.3 kcal/mol

C[C:1]1=C(N)CO[CH:2](C)[O:3]1>>C/[CH:1]=C(\N)CO[C:2](C)=[O:3]
broken C1-O3, C2-H4; formed C1-H4
activation energy 97.3 kcal/mol